Calculated relative energies of isomers, kcal/mol (gas phase, electronic energies; best shapes found; ±0.5 kcal/mol)

| isomer | energy |
|---|---|
| CN1CO[S+](C)C1 | 0.0 |
| C=[N+](C)COSC | 4.0 |
| C=[N+](C)CS(C)=O | 4.4 |
| C=NC[S+](C)OC | 17.4 |
| C=[N+](C)[CH-][S+](C)O | 20.6 |

---

| isomer | energy |
|---|---|
| C=C[SiH](C)ON=C(C)C | 0.0 |
| C=C([SiH2]C)C(C)(C)N=O | 46.8 |
| C=C1[SiH](C)[NH+]([O-])C1(C)C | 48.0 |